Calculated barriers (gas phase, no zero-point energy; closed-shell steps only; machine-learned potential)

reaction, barrier (kJ/mol)
C=COC(=O)Cc1ccncc1>>C#C.O=C(O)Cc1ccncc1,244 ± 4
C=COC(=O)Cc1ccncc1>>C=COC(=O)[C@H]1[C@@H]2C=CN=C[C@@H]21,336 ± 9
C=COC(=O)Cc1ccncc1>>C=COC(=O)[C@@H]1[C@@H]2C=CN=C[C@@H]21,341 ± 9
C=COC(=O)COC>>C#C.COCC(=O)O,253 ± 1
C=COC(=O)COC>>CC=O.COC=C=O,279 ± 2
C=COC(=O)COC>>C=CO/C(O)=C\OC,315 ± 1
C=COC(=O)CC(C)(C)C>>C#C.CC(C)(C)CC(=O)O,259 ± 2
C=COC(=O)CC(C)(C)C>>CC(C)(C)C=C=O.CC=O,274 ± 2
C=COC(=O)CC(C)(C)C>>C=C=O.CC(C)(C)CC=O,305 ± 2
C=COC(=O)CNC(C)=O>>C=COC(=O)C/N=C(/C)O,244 ± 3
C=COC(=O)CNC(C)=O>>CC1=NCC(=O)OC(C)O1,264 ± 3
C=COC(=O)CNC(C)=O>>CC(=O)NC=C=O.CC=O,272 ± 3
C=COC(=O)CNC(C)=O>>C.C=COC(=O)CN=C=O,364 ± 3
C=COC(=O)Cc1ccco1>>C#C.O=C(O)Cc1ccco1,254 ± 2
C=COC(=O)Cc1ccco1>>O=C1C[C@@]23C=C[C@@H](O2)[C@H](C3)O1,294 ± 2
C=COC(=O)Cc1ccco1>>C=CO.O=C=Cc1ccco1,303 ± 2
C=COC(=O)Cc1ccco1>>C=CO/C(O)=C/c1ccco1,319 ± 2
C=COC(=O)Cc1ccco1>>C=COC(=O)C=C=C/C=C\O,367 ± 2
C=COC(=O)Cc1ccco1>>C=C=CC(=O)CC(=O)OC=C,385 ± 2
C=COC(=O)Cc1ccco1>>C=COC(=O)CC=C=CC=O,392 ± 2
C=COC(=O)CCOC>>COCCC(=O)CC=O,242 ± 2
C=COC(=O)CCOC>>C#C.COCCC(=O)O,254 ± 2
C=COC(=O)CCOC>>C=COC(=O)C=C.CO,265 ± 2
C=COC(=O)CCOC>>CC=O.COCC=C=O,274 ± 2
C=COC(=O)CCOC>>C=CO.COCC=C=O,312 ± 2
C=COC(=O)CCOC>>C=CO/C(O)=C\COC,324 ± 2
C=COC(=O)CCOC>>CO[C@@H]1CC(=O)O[C@@H]1C,396 ± 2
C=COC(=O)CCOC>>C=C=O.COCC[C]O,457 ± 2
C=COC(=O)CC1CC1>>C#C.O=C(O)CC1CC1,266 ± 2
C=COC(=O)CC1CC1>>CC=O.O=C=CC1CC1,278 ± 2
C=COC(=O)CC1CC1>>C=COC(=O)CC(=C)C,296 ± 9
C=COC(=O)CC1CC1>>C=CCCC(=O)OC=C,303 ± 9
C=COC(=O)CC1CC1>>C=CO/C(O)=C\C1CC1,319 ± 2
C=COC(=O)CC(N)=O>>C=COC(=O)CC(=N)O,196 ± 3
C=COC(=O)CC(N)=O>>C=COC(=O)/C=C(\N)O,248 ± 3
C=COC(=O)CC(N)=O>>CC=O.NC(=O)C=C=O,249 ± 3
C=COC(=O)CC(N)=O>>C=COC1(O)CC(=O)N1,256 ± 3
C=COC(=O)CC(N)=O>>C#C.NC(=O)CC(=O)O,258 ± 3
C=COC(=O)CC(N)=O>>C=COC(C)=O.N=C=O,359 ± 3
C=COC(=O)CC(N)=O>>O=C1CC(=O)OCCN1,384 ± 3
C=COC(=O)CP(C)C>>C#C.CP(C)CC(=O)O,241 ± 3
C=COC(=O)CP(C)C>>CC=O.CP(C)C=C=O,253 ± 3
C=COC(=O)CP(C)C>>C=C=O.C=COP(C)C,302 ± 3
C=COC(=O)CP(C)C>>C=C=O.CP(C)CC=O,326 ± 3
C=COC(=O)CC1CCC1>>CC=O.O=C=CC1CCC1,271 ± 2
C=COC(=O)CC1CCC1>>C=C=O.O=CCC1CCC1,310 ± 2
C=COC(=O)CC1CCC1>>C=CCCCC(=O)OC=C,326 ± 9
C=COC(=O)CC(F)(F)F>>C#C.O=C(O)CC(F)(F)F,255 ± 3
C=COC(=O)CC(F)(F)F>>CC=O.O=C=CC(F)(F)F,263 ± 3
C=COC(=O)CC(F)(F)F>>C=CO/C(O)=C\C(F)(F)F,294 ± 3
C=COC(=O)CC(F)(F)F>>C=CO/C(O)=C/C(F)(F)F,310 ± 3
C=COC(=O)CC(F)(F)F>>C=COC(=O)C=C(F)F.F,313 ± 3
C=COC(=O)CC(=O)O>>C=COC(=C)O.O=C=O,141 ± 2
C=COC(=O)CC(=O)O>>CC=O.O=C=CC(=O)O,230 ± 2
C=COC(=O)CC(=O)O>>C#C.O=C(O)CC(=O)O,255 ± 2
C=COC(=O)CC(=O)O>>O=C1C=C(O)OCCO1,263 ± 2
C=COC(=O)CC(=O)O>>C=COC(=O)C=C(O)O,278 ± 2
C=COC(=O)CC(=O)O>>O=C1CC(=O)OCCO1,281 ± 2
C=COC(=O)CC(=O)O>>C=CO/C(O)=C/C(=O)O,285 ± 2
C=COC(=O)CC(=O)O>>C=CO.O=C=CC(=O)O,293 ± 2
C=COC(=O)CC(=O)O>>C=COC(C)=O.O=C=O,308 ± 2